Lowest calculated barriers found (gas phase, electronic energies; relative to separate molecules; products apart, ions in contact; closed-shell steps only)

**CS/N=C(/C)N.O=C(Cl)NO**
1. C=C(N)N(SC)C(O)(Cl)NO; ΔE 14.4 ± 0.8 kcal/mol, Ea = 29.6 ± 0.8 kcal/mol

---

**CCOC(NS)C(C)C**
1. CC(C)/C=N\S.CCO; ΔE 13.6 ± 0.6 kcal/mol, Ea = 56.3 ± 0.6 kcal/mol
2. CCOC=C(C)C.NS; ΔE 20.4 ± 0.6 kcal/mol, Ea = 72.7 ± 0.6 kcal/mol

---

**CB1CC(O)CC1(C)C**
1. C=CCC(C)(C)B(C)O; ΔE -24.3 ± 0.6 kcal/mol, Ea = 24.2 ± 0.7 kcal/mol
2. CB1CC=CC1(C)C.O; ΔE 11.8 ± 0.6 kcal/mol, Ea = 68.5 ± 0.6 kcal/mol
3. CB(C)C(C)(C)CC=O; ΔE 6.4 ± 0.6 kcal/mol, Ea = 81.5 ± 0.7 kcal/mol
4. CB(CC=O)C(C)(C)C; ΔE 5.9 ± 0.6 kcal/mol, Ea = 83.4 ± 0.6 kcal/mol

---

**CC(C)C(=S)N(F)S**
1. CC(C)/C([S-])=N/[SH+]F; ΔE -26.9 ± 0.6 kcal/mol, Ea = 24.5 ± 0.6 kcal/mol
2. CC(C)C1(F)SN1S; ΔE -27.2 ± 0.6 kcal/mol, Ea = 26.4 ± 2.1 kcal/mol
3. CC(C)C(=S)N=S.F; ΔE -19.4 ± 2.1 kcal/mol, Ea = 35.0 ± 2.1 kcal/mol
4. CC(C)C([S-])[N+](F)=S; ΔE 33.0 ± 2.1 kcal/mol, Ea = 55.9 ± 2.1 kcal/mol
5. CC(C)=C(S)N(F)S; ΔE 5.3 ± 0.6 kcal/mol, Ea = 61.9 ± 0.6 kcal/mol

---

**CCOC([SiH3])=C=C=O**
1. C=C.O=C=CC(=O)[SiH3]; ΔE 5.7 ± 0.6 kcal/mol, Ea = 47.1 ± 0.6 kcal/mol
2. CC=O.O=CC#C[SiH3]; ΔE 12.3 ± 0.6 kcal/mol, Ea = 51.3 ± 0.6 kcal/mol
3. C=C.O=C=C=C(O)[SiH3]; ΔE 24.3 ± 0.6 kcal/mol, Ea = 69.6 ± 0.6 kcal/mol
4. CCOC(=[SiH2])C#CO; ΔE 46.0 ± 0.6 kcal/mol, Ea = 78.3 ± 0.6 kcal/mol

---

**C=C1[C@@H](O)N=C[C@]1(C)Br**
1. C=C1C(C)=C[NH+]=C1O.[Br-]; ΔE -18.6 ± 0.6 kcal/mol, Ea = 37.0 ± 0.6 kcal/mol
2. Br.C=C1C=NC(O)C1=C; ΔE 17.8 ± 0.6 kcal/mol, Ea = 43.2 ± 0.6 kcal/mol
3. C=C(C=O)C(C)(Br)C=N; ΔE 8.0 ± 0.6 kcal/mol, Ea = 52.3 ± 0.6 kcal/mol
4. C[C@]1(Br)C=N[C@@H]2O[C@@]21C; ΔE 8.8 ± 0.6 kcal/mol, Ea = 71.2 ± 0.6 kcal/mol